Calculated barriers (electronic energies, gas phase; machine-learned potential, ±0.03 eV)

reactant: CS(=O)(=O)C(N)(O)CCN
product: CS(=O)O.NCCC(N)=O
barrier: 0.99 eV

reactant: CS(=O)(=O)C(N)(O)CCN
product: CS(=O)(=O)C(=O)CCN.N
barrier: 1.89 eV

reactant: CS(=O)(=O)C(N)(O)CCN
product: CS(=O)(=O)C(=N)CCN.O
barrier: 2.73 eV

reactant: CS(=O)(=O)C(N)(O)CCN
product: CS1(=O)(O)NCCC1(N)O
barrier: 2.84 eV

reactant: CS(=O)(=O)C(N)(O)CCN
product: CS1(=O)(O)NC1(O)CCN
barrier: 3.79 eV